[R]NC(=S)NO ([1,3] hydrogen shift): computed barriers against R (gas phase, electronic energies; lowest routes found; machine-learned potential)

R = 4-fluorophenyl: ONC(=S)Nc1ccc(F)cc1 → O/N=C(/S)Nc1ccc(F)cc1

R,barrier / kcal/mol,reaction energy / kcal/mol
4-fluorophenyl,32.9 ± 0.8,+6.6 ± 0.8
H,34.1 ± 0.4,+6.3 ± 0.3
dimethylphosphino,34.3 ± 0.6,+5.6 ± 0.6
acetoxy,34.7 ± 0.7,+4.2 ± 0.6
methoxymethyl,36.0 ± 0.6,+9.2 ± 0.6
2-oxopropyl,37.6 ± 0.7,+11.4 ± 0.6